Computed reactions and their energies (electronic energies, gas phase; reactants and products apart; closed-shell steps only; ±3 kJ/mol)

reactant: O=C(CC=[CH2:2])/[CH:1]=C(/[O-])Cc1ccco1
product: O=C1C[CH-][CH2:2][CH:1]1C(=O)Cc1ccco1
bonds: formed C1–C2
reaction energy: 163 kJ/mol

* * *

reactant: F[CH:2](C1=C([CH3:1])CCO1)[Br:3]
product: F/[CH:2]=C1/OCCC1=[CH2:1].[BrH:3]
bonds: broken C1–H4, C2–Br3; formed Br3–H4
reaction energy: 90 kJ/mol

reactant: CC1=C([CH:1](F)[Br:2])OC[CH2:3]1
product: CC1=[CH:3]CO/C1=[CH:1]/F.[BrH:2]
bonds: broken C1–Br2, C3–H4; formed Br2–H4
reaction energy: 70 kJ/mol

reactant: C[C:1]1=C(C(F)Br)[O:2][CH2:3]C1
product: C[C:1]1(C(C(F)Br)=[O:2])C[CH2:3]1
bonds: broken O2–C3; formed C1–C3
reaction energy: 19 kJ/mol

reactant: CC1=C(C(F)Br)[O:1][CH2:2][CH2:3]1
product: C/C(C(C(F)Br)=[O:1])=[CH:3]/[CH3:2]
bonds: broken O1–C2, C3–H4; formed C2–H4
reaction energy: 0 kJ/mol

reactant: CC1=C([CH:1](Br)[F:2])OC[CH2:3]1
product: CC1=[CH:3]CO/C1=[CH:1]/Br.[FH:2]
bonds: broken C1–F2, C3–H4; formed F2–H4
reaction energy: 30 kJ/mol

reactant: CC1=C(C(F)Br)[O:1]C[CH2:2]1
product: CC1=C(C(F)Br)[OH+:1]C[CH-:2]1
bonds: broken C2–H3; formed O1–H3
reaction energy: 287 kJ/mol

* * *

reactant: NC/[CH:3]=[CH:4]/CF.O=C1OC[NH:1][O:2]1
product: NC[C@H:3]1[N:1](COC(=O)[OH:2])[C@@H:4]1CF
bonds: broken N1–O2, N1–H5; formed N1–C3, N1–C4, O2–H5
reaction energy: -155 kJ/mol

reactant: C1NO[C:2](=[O:1])O1.FC/C=C/C[NH2:3]
product: FC/C=C/C[NH:3][C:2]1([OH:1])OCNO1
bonds: broken N3–H4; formed O1–H4, C2–N3
reaction energy: -14 kJ/mol

reactant: FC/C=C/C[NH2:3].O=[C:1]1ONC[O:2]1
product: O=[C:1](ONC[OH:2])[NH:3]C/C=C/CF
bonds: broken C1–O2, N3–H4; formed C1–N3, O2–H4
reaction energy: -71 kJ/mol

reactant: C1NO[C:2](=[O:1])O1.N[CH2:3]/C=[CH:4]/CF
product: N/[CH:3]=C\[C@H:4](CF)[C@@:2]1([OH:1])OCNO1
bonds: broken C3–H5; formed O1–H5, C2–C4
reaction energy: -41 kJ/mol

reactant: C1NO[C:2](=[O:1])O1.N[CH2:3]/C=[CH:4]/CF
product: N/[CH:3]=C\[C@@H:4](CF)[O:1][C@@H:2]1OCNO1
bonds: broken C3–H5; formed O1–C4, C2–H5
reaction energy: 10 kJ/mol

* * *

reactant: CC[C:1](C)([SiH2]C)[CH2:2][SH:3]
product: CC[CH:1](C)[SiH2]C.[CH2:2]=[S:3]
bonds: broken C1–C2, S3–H4; formed C1–H4
reaction energy: 113 kJ/mol

reactant: CC[C:1]([SiH2]C)([CH3:2])[CH2:3]S
product: CC[C:1]([SiH2]C)=[CH2:2].S[CH3:3]
bonds: broken C1–C3, C2–H4; formed C3–H4
reaction energy: 92 kJ/mol

reactant: C[CH2:1][C:2](C)(CS)[SiH2:3]C
product: C[CH2:1][Si@@H:3](C)[C@@H:2](C)CS
bonds: broken C1–C2, Si3–H4; formed C1–Si3, C2–H4
reaction energy: -30 kJ/mol

reactant: C[SiH2][C:2](C)([CH2:1]C)[CH2:3]S
product: C[CH3:1].C[SiH2]/[C:2](C)=[CH:3]/S
bonds: broken C1–C2, C3–H4; formed C1–H4
reaction energy: 70 kJ/mol